Easiest reactions found, calculated (gas phase, no zero-point energy; products apart; closed-shell steps only)

{
 "reactant": "CS/C=C/c1ccc(C(F)(F)F)cc1",
 "reactions_kcal_mol": [
  {
   "product": "CS[C@H]1C=C2C=CC(C(F)(F)F)=C[C@@H]21",
   "barrier": 54.9,
   "reaction_energy": 43.5,
   "error": 1.0,
   "type": "ring closure (ring of 4)"
  }
 ]
}

* * *

{
 "reactant": "CC1=C[C@H](C)[Si@@H](C)[SiH2]C1",
 "reactions_kcal_mol": [
  {
   "product": "C[C@H]1C[C@]2(C)C[SiH2][Si@]12C",
   "barrier": 63.8,
   "reaction_energy": 18.1,
   "error": 2.1
  },
  {
   "product": "C[C@H]1[C@@H]2[C@H](C)C[SiH2][Si@@]21C",
   "barrier": 65.0,
   "reaction_energy": 13.5,
   "error": 0.7
  },
  {
   "product": "C[C@H]1[C@@H]2[C@H](C)C[Si@@H]2[Si@@H]1C",
   "barrier": 69.6,
   "reaction_energy": 20.3,
   "error": 0.6
  }
 ]
}

* * *

{
 "reactant": "CC(CN)C(F)(F)F",
 "reactions_kcal_mol": [
  {
   "product": "C=C(C)C(F)(F)F.N",
   "barrier": 63.6,
   "reaction_energy": 15.5,
   "error": 0.6,
   "type": "loss of ammonia"
  },
  {
   "product": "CC(CN)=C(F)F.F",
   "barrier": 74.8,
   "reaction_energy": 30.6,
   "error": 0.6,
   "type": "loss of hydrogen fluoride"
  },
  {
   "product": "C=N.CC=C(F)F.F",
   "barrier": 75.7,
   "reaction_energy": 53.5,
   "error": 0.6
  },
  {
   "product": "C[C@H]1[C@@H](N)C1(F)F.F",
   "barrier": 98.0,
   "reaction_energy": 39.4,
   "error": 0.6,
   "type": "loss of hydrogen fluoride"
  },
  {
   "product": "F.NCC1CC1(F)F",
   "barrier": 100.0,
   "reaction_energy": 40.1,
   "error": 0.6,
   "type": "loss of hydrogen fluoride"
  },
  {
   "product": "CC(F)C(F)(F)CN",
   "barrier": 102.3,
   "reaction_energy": 9.1,
   "error": 0.6
  },
  {
   "product": "C=N.CCC(F)(F)F",
   "barrier": 106.8,
   "reaction_energy": 21.3,
   "error": 0.6
  }
 ]
}